Calculated relative energies of isomers, kcal/mol (electronic energies, gas phase; best shapes found; ±0.7 kcal/mol)

C=C1BC/C(=C\O)N(C)S1 < C=N/C(=C/O)C[BH-]1[S+]=C1C < C=C1[BH-]2C/C(=C\O)N(C)[S+]21 < BC(=C)SN(C)C(=C)C=O
0, 3, 4, 17

---

C=NN1CC[C@@H](C)[C@]1(C)N < C=NN(C)C(C)(N)C(=C)C < C/N=N\CC/C(C)=C(\C)N
0, 22, 24